Lowest calculated barriers found (electronic energies, gas phase; products apart)

C[C@@H]1[C@H](N(C)C)N1C
- C=NC(C)CN(C)C: Ea = 50.0 ± 0.6 kcal/mol, ΔE = -10.2 ± 0.6 kcal/mol
- C/N=C(\C)CN(C)C: Ea = 63.2 ± 2.1 kcal/mol, ΔE = -14.0 ± 0.6 kcal/mol
- C=CC(NC)N(C)C: Ea = 67.3 ± 0.6 kcal/mol, ΔE = -5.6 ± 0.6 kcal/mol

C[C@@]1(N)O[C@@H]2CCN21
- C/C(N)=N/CCC=O: Ea = 17.5 ± 0.6 kcal/mol, ΔE = -32.1 ± 0.6 kcal/mol
- C1=NCC1.CC(N)=O: Ea = 35.2 ± 0.6 kcal/mol, ΔE = -10.5 ± 0.6 kcal/mol

CC(S)OC#CF
- CC=S.O=C=CF: Ea = 23.8 ± 0.5 kcal/mol, ΔE = -19.5 ± 0.5 kcal/mol
- C=CS.O=C=CF: Ea = 31.1 ± 0.5 kcal/mol, ΔE = -16.8 ± 0.5 kcal/mol
- CC=S.OC#CF: Ea = 47.0 ± 0.5 kcal/mol, ΔE = 16.0 ± 0.5 kcal/mol